Computed reactions, easiest found (gas phase, no zero-point energy; products apart; closed-shell steps only)

Reactant: CC/C(C)=C(\Cl)C(C)OC
Product: C/C=C(\Cl)C(C)CC.C=O
Reaction energy: 40 ± 3 kJ/mol
Barrier: 207 ± 3 kJ/mol

Reactant: CC/C(C)=C(\Cl)C(C)OC
Product: C=C/C(Cl)=C(\C)CC.CO
Reaction energy: 67 ± 3 kJ/mol
Barrier: 306 ± 3 kJ/mol

Reactant: CC/C(C)=C(\Cl)C(C)OC
Product: C=C(CC)/C(Cl)=C\C.CO
Reaction energy: 76 ± 3 kJ/mol
Barrier: 340 ± 3 kJ/mol

Reactant: CC/C(C)=C(\Cl)C(C)OC
Product: CC[C@@H](C)[C@@]1(Cl)C[C@H]1OC
Reaction energy: 53 ± 3 kJ/mol
Barrier: 351 ± 9 kJ/mol

Reactant: C=C(CC)C(C)(O)ON
Product: CC/C(C)=C(\C)O.N=O
Reaction energy: 122 ± 3 kJ/mol
Barrier: 188 ± 3 kJ/mol

Reactant: C=C(CC)C(C)(O)ON
Product: C=C(O)C(=C)CC.NO
Reaction energy: 81 ± 3 kJ/mol
Barrier: 264 ± 3 kJ/mol

Reactant: C=C(CC)C(C)(O)ON
Product: C=C(CC)C(=C)ON.O
Reaction energy: 72 ± 3 kJ/mol
Barrier: 319 ± 3 kJ/mol